Calculated reactions, lowest barriers found (electronic energies, gas phase; products apart; ±0.5 kcal/mol)

Start: CCC/C=N\CS

| product | barrier (kcal/mol) | reaction energy (kcal/mol) |
|---|---|---|
| CCC/C=[NH+]\C[S-] | 31 | 20 |
| C=N/C=C/CC.S | 49 | 17 |
| C=NC(S)CCC | 52 | 0 |
| C=C/N=C/S.CC | 76 | 15 |